Calculated barriers (gas phase, electronic energies; closed-shell steps only; ±0.8 kcal/mol)

reactant: C#CC/N=C(\CC#N)OC
product: C=C1CN1/C(=C\C#N)OC
barrier: 52.2 kcal/mol

reactant: C#CC/N=C(\CC#N)OC
product: COC1=NC=C=CC(=N)C1
barrier: 81.3 kcal/mol

reactant: CC/N=C(\Cc1cccs1)OC
product: C/C=N/[C@]1(OC)C[C@]12CC=CS2
barrier: 57.2 kcal/mol

reactant: CC/N=C(\Cc1cccs1)OC
product: COC1=N[C@H](C)[C@H]2C=C[C@H](C1)S2
barrier: 94.7 kcal/mol

reactant: CC/N=C(\Cc1cccs1)OC
product: CC/N=C(\C=C1\C=CCS1)OC
barrier: 96.3 kcal/mol

reactant: CC/N=C(\Cc1cccs1)OC
product: CC/N=C(\CC#CCC=S)OC
barrier: 113.3 kcal/mol

reactant: CO/C(CF)=N\Cc1ccncc1
product: CO/C(=C\F)NCc1ccncc1
barrier: 62.4 kcal/mol

reactant: CO/C(CF)=N\Cc1ccncc1
product: CO.FC=C=NCc1ccncc1
barrier: 81.3 kcal/mol

reactant: CO/C(CF)=N\Cc1ccncc1
product: C=O.FC/C=N/Cc1ccncc1
barrier: 86.4 kcal/mol

reactant: C/N=C(/CC(C)(C)C)OC
product: C=C(C)C.C=C(NC)OC
barrier: 56.5 kcal/mol

reactant: C/N=C(/CC(C)(C)C)OC
product: CN/C(=C\C(C)(C)C)OC
barrier: 64.5 kcal/mol

reactant: C/N=C(/CC(C)(C)C)OC
product: CN=C=CC(C)(C)C.CO
barrier: 66.8 kcal/mol

reactant: C/N=C(/CC(C)(C)C)OC
product: C.C=NC(=O)CC(C)(C)C
barrier: 68.2 kcal/mol